[1,2] shift of a group: 12 computed examples (electronic energies, gas phase; closed-shell steps only; machine-learned potential)

barrier, reaction energy in kcal/mol
- C1OONC2(CO2)S1 → [O-][NH+]1OCSC12CO2: 16.3 ± 2.1, -8.9 ± 0.6
- CC(S)Br → C[CH-][SH+]Br: 43.1 ± 0.3, 28.8 ± 0.3
- FC(F)(F)OCC(S)Br → FC(F)(F)OC[CH-][SH+]Br: 47.9 ± 2.1, 30.7 ± 0.6
- CC(P)Br → CC=[PH2]Br: 49.7 ± 2.0, 16.1 ± 0.3
- CP(C)/C(F)=N/O → CP(C)N(O)[C]F: 56.5 ± 0.5, 29.6 ± 0.5
- NC(=O)C1CCCON1 → NC(=O)C1CCC[NH+]1[O-]: 62.2 ± 2.1, 10.3 ± 0.6
- O=[N+]([O-])C(Br)CCCO → O=NOC(Br)CCCO: 62.9 ± 0.6, -3.3 ± 0.6
- CC(Br)[N+](=O)[O-] → CC(Br)ON=O: 63.2 ± 0.4, -3.1 ± 0.4
- C=CCCC(Br)[N+](=O)[O-] → C=CCCC(Br)ON=O: 65.5 ± 0.6, -3.4 ± 0.6
- O=[N+]([O-])C(Br)CC(F)(F)F → O=NOC(Br)CC(F)(F)F: 66.9 ± 0.7, -3.9 ± 0.7
- COCN(C#CSC)SCO → COC[N+](=C=C(C)[S-])SCO: 70.6 ± 0.8, 4.0 ± 0.8
- CP(C)C1C[O+]1C(C)(C)C → CC(C)(C)[O+]1C=P(C)(C)C1: 77.1 ± 2.3, 27.1 ± 0.7